Lowest calculated barriers found (gas phase, electronic energies; products apart; machine-learned potential)

O=C(O)C[C@@H]1O[C@H]1B(O)O

| product | barrier (kcal/mol) | reaction energy (kcal/mol) | kind |
|---|---|---|---|
| C=C(O)OC(C=O)B(O)O | 48.2 ± 0.7 | 15.2 ± 0.7 |  |
| O=C(O)/C=C/C(O)B(O)O | 60.3 ± 0.7 | -7.5 ± 0.7 |  |
| O=C(O)CC(=O)CB(O)O | 62.5 ± 2.1 | -25.2 ± 0.7 |  |
| C=CC(OC(=O)O)B(O)O | 68.0 ± 0.7 | -10.5 ± 0.7 |  |
| OB(O)[C@@H]1O[C@H]1C=C(O)O | 76.0 ± 0.7 | 23.9 ± 0.7 | [1,3] hydrogen shift |
| C[C@@H]1O[C@H]1B(O)O.O=C=O | 81.2 ± 0.7 | -4.0 ± 0.7 | loss of carbon dioxide |
| O.O=C=C[C@@H]1O[C@H]1B(O)O | 81.9 ± 0.7 | 37.4 ± 0.7 | loss of water |


CC(=O)O[C@@H]1O[C@@H]1OC(F)(F)F

| product | barrier (kcal/mol) | reaction energy (kcal/mol) | kind |
|---|---|---|---|
| CC(=O)OC(C=O)OC(F)(F)F | 38.3 ± 0.9 | -17.0 ± 0.8 |  |
| CC(=O)OCC(=O)OC(F)(F)F | 54.9 ± 0.8 | -33.8 ± 0.8 |  |
| CC(=O)OC(=O)COC(F)(F)F | 60.0 ± 0.9 | -28.1 ± 0.8 |  |
| CC(=O)C(OC=O)OC(F)(F)F | 70.8 ± 0.8 | -17.5 ± 0.8 |  |
| C=C(O)O[C@@H]1O[C@@H]1OC(F)(F)F | 76.0 ± 0.8 | 26.1 ± 0.8 | [1,3] hydrogen shift |


CC(=O)N[C@@H]1O[C@H]1c1ccc(N)cc1

| product | barrier (kcal/mol) | reaction energy (kcal/mol) | kind |
|---|---|---|---|
| C/C(O)=N\[C@@H]1O[C@H]1c1ccc(N)cc1 | 43.7 ± 1.0 | 9.6 ± 1.0 | [1,3] hydrogen shift |
| CC(=O)/N=C\C(O)c1ccc(N)cc1 | 53.1 ± 1.0 | -3.6 ± 1.0 |  |
| CC(=O)NC(=O)/C=C1/C=CC(N)=CC1 | 60.0 ± 1.0 | -6.8 ± 1.0 |  |
| C.Nc1ccc([C@@H]2O[C@H]2N=C=O)cc1 | 85.1 ± 1.0 | 14.8 ± 1.0 | loss of methane |